Calculated relative energies of isomers, kcal/mol (gas phase, electronic energies; best shapes found; machine-learned potential)

isomer,energy
C=NCC(N)CC(=O)CC,0.0
C/C=C1/CC(N)CNCO1,5.6 ± 0.7
C=NCC(N)C/C(O)=C\C,11.1 ± 0.7

---

isomer,energy
NCC1=C(S)COCC1,0.0
NCC1CCOCC1=S,0.2 ± 0.6
C=C(S)C(CN)CC=O,3.7 ± 0.6
C=CC(CN)C(=S)CO,10.8 ± 0.6

---

isomer,energy
F[C@@H]1OCO[C@H]1S,0.0
OCOC1(F)CS1,9.8 ± 0.5
OCOC(F)C=S,10.4 ± 0.5

---

isomer,energy
C=C1C=C(C)C(CN)OC1,0.0
C=C(C=O)C/C(C)=C/CN,6.1 ± 0.7
C[C@@]12C[C@]1(C=O)C[C@H]2CN,13.6 ± 0.7
C[C@@]12CC(=CO1)C[C@H]2CN,45.0 ± 0.7

---

isomer,energy
C[C@@H]1[C@@H](Cl)C(=S)[C@]1(C)C=O,0.0
C[C@@H]1[C@](C)(C=O)[C@]1(Cl)C=S,9.5 ± 0.7
C/C(=C/O)C(C)C(Cl)=C=S,14.0 ± 0.7
C[C@@H]1[C@]2(C)[C@H](O)C(=S)[C@]12Cl,15.1 ± 0.7
C/C=C(/C)C(O)SC#CCl,34.9 ± 0.7

---

isomer,energy
CC[SiH](CCO)N=O,0.0
CC[SiH]1CCON1O,2.9 ± 2.1
CC/[Si](CCO)=[NH+]\[O-],3.0 ± 2.1

---

isomer,energy
CC1[SiH2]OC=NS1,0.0
C=C[SiH2]SNC=O,19.1 ± 0.5
CC1OC=NS[SiH2]1,23.8 ± 0.5
C=NS[SiH2]C(C)=O,31.9 ± 0.5

---

isomer,energy
N=C/C(=C/Br)N=N,0.0
N/N=C1/C=NC1Br,2.4 ± 0.5
N=C/C(=C\Br)N=N,3.4 ± 0.5
N=NC1=CNC1Br,14.4 ± 0.5
N=N[C@@]12CN1[C@@H]2Br,29.7 ± 0.5
Br[C@@H]1N[C@H]2NN=C21,46.4 ± 0.5

---

isomer,energy
N#CC(N)C(=O)CF,0.0
N#C/C(=C\F)C(N)O,3.0 ± 0.6
N#CC(O)(C=N)CF,4.8 ± 0.6
N#C[C@@]1(F)CO[C@@H]1N,14.3 ± 0.6
N#C[C@@]1(CF)O[C@@H]1N,17.1 ± 0.6

---

isomer,energy
CC(C)=C(C)PO,0.0
CPC(=O)C(C)C,2.4 ± 0.5
C=C(PO)C(C)C,2.5 ± 0.5
C/C(=[PH+]/[O-])C(C)C,6.3 ± 0.5
CC(C)C1(C)OP1,10.9 ± 0.5